Easiest reactions found, calculated (gas phase, electronic energies; reactants and products apart; machine-learned potential)

Reactant: CC(=S)/C(=C\S)N(C#N)N=S
Product: C/C(S)=C(/C=S)N(C#N)N=S
Reaction energy: -0.2 ± 0.8 kcal/mol
Barrier: 2.6 ± 0.8 kcal/mol

Reactant: CC(=S)/C(=C\S)N(C#N)N=S
Product: CC(=C=CS)SN=C=NN=S
Reaction energy: 39.5 ± 0.8 kcal/mol
Barrier: 57.1 ± 0.8 kcal/mol

* * *

Reactant: CN(N)C1ONCC(=O)O1
Product: CN(N)C(=O)CNOC=O
Reaction energy: -10.7 ± 0.7 kcal/mol
Barrier: 26.0 ± 0.7 kcal/mol

Reactant: CN(N)C1ONCC(=O)O1
Product: CN(N)C(=O)ONCC=O
Reaction energy: -2.8 ± 0.7 kcal/mol
Barrier: 67.8 ± 0.7 kcal/mol

Reactant: CN(N)C1ONCC(=O)O1
Product: C=NC1ONCC(=O)O1.N
Reaction energy: -5.3 ± 0.7 kcal/mol
Barrier: 81.1 ± 0.7 kcal/mol

* * *

Reactant: CC(N)(O)C#N.CN1C=CCC1
Product: CN1CCC[C@H]1N[C@](C)(O)C#N
Reaction energy: -17.0 ± 0.8 kcal/mol
Barrier: 32.7 ± 0.8 kcal/mol

* * *

Reactant: C[SiH2][C@H](O)[C@@H](Cl)C(C)=O
Product: C/C(O)=C\Cl.C[SiH2]C=O
Reaction energy: 31.7 ± 0.6 kcal/mol
Barrier: 40.1 ± 0.6 kcal/mol

Reactant: C[SiH2][C@H](O)[C@@H](Cl)C(C)=O
Product: C[C@H]1O[Si@H](C)[C@H](O)[C@H]1Cl
Reaction energy: -34.3 ± 0.6 kcal/mol
Barrier: 44.5 ± 0.6 kcal/mol

Reactant: C[SiH2][C@H](O)[C@@H](Cl)C(C)=O
Product: C[C@@H]1O[Si@H](C)[C@H](O)[C@H]1Cl
Reaction energy: -35.9 ± 0.6 kcal/mol
Barrier: 46.4 ± 0.6 kcal/mol

Reactant: C[SiH2][C@H](O)[C@@H](Cl)C(C)=O
Product: C[SiH2][C@@H]1O[C@@](C)(O)[C@@H]1Cl
Reaction energy: 11.7 ± 0.6 kcal/mol
Barrier: 50.3 ± 0.6 kcal/mol

Reactant: C[SiH2][C@H](O)[C@@H](Cl)C(C)=O
Product: C[SiH2][C@@H]1O[C@](C)(O)[C@@H]1Cl
Reaction energy: 10.6 ± 0.6 kcal/mol
Barrier: 52.8 ± 0.6 kcal/mol

Reactant: C[SiH2][C@H](O)[C@@H](Cl)C(C)=O
Product: C[SiH2]/C=C(/Cl)C(C)=O.O
Reaction energy: 5.3 ± 0.6 kcal/mol
Barrier: 57.4 ± 0.6 kcal/mol

Reactant: C[SiH2][C@H](O)[C@@H](Cl)C(C)=O
Product: CC1(C)O[SiH2][C@H](O)[C@H]1Cl
Reaction energy: -25.9 ± 0.6 kcal/mol
Barrier: 60.0 ± 0.7 kcal/mol

Reactant: C[SiH2][C@H](O)[C@@H](Cl)C(C)=O
Product: CC(=O)[C@H](Cl)C[Si@@H](C)O
Reaction energy: -46.8 ± 0.6 kcal/mol
Barrier: 65.8 ± 0.6 kcal/mol

* * *

Reactant: O=C1C[SiH2]CC1O
Product: C=C1O[SiH2]CC1O
Reaction energy: -9.7 ± 0.5 kcal/mol
Barrier: 49.3 ± 0.6 kcal/mol

Reactant: O=C1C[SiH2]CC1O
Product: O.O=C1C=C[SiH2]C1
Reaction energy: 10.5 ± 0.5 kcal/mol
Barrier: 65.2 ± 0.5 kcal/mol

Reactant: O=C1C[SiH2]CC1O
Product: OC1=C[SiH2]CC1O
Reaction energy: 6.3 ± 0.5 kcal/mol
Barrier: 72.5 ± 0.5 kcal/mol

Reactant: O=C1C[SiH2]CC1O
Product: OC1=C(O)C[SiH2]C1
Reaction energy: 6.8 ± 0.5 kcal/mol
Barrier: 80.1 ± 0.5 kcal/mol

Reactant: O=C1C[SiH2]CC1O
Product: C[SiH2]CC(=O)C=O
Reaction energy: 7.2 ± 0.5 kcal/mol
Barrier: 91.7 ± 0.5 kcal/mol

* * *

Reactant: OC(O)NCCN=S
Product: NCCN=S.O=CO
Reaction energy: 0.7 ± 2.1 kcal/mol
Barrier: 36.6 ± 2.1 kcal/mol

Reactant: OC(O)NCCN=S
Product: O.O=CNCCN=S
Reaction energy: -3.7 ± 2.1 kcal/mol
Barrier: 37.1 ± 2.1 kcal/mol

Reactant: OC(O)NCCN=S
Product: OC(O)NC/C=[NH+]/[S-]
Reaction energy: -12.9 ± 2.1 kcal/mol
Barrier: 47.3 ± 2.1 kcal/mol

Reactant: OC(O)NCCN=S
Product: O.O/C=N/CCN=S
Reaction energy: 7.5 ± 2.1 kcal/mol
Barrier: 53.7 ± 2.1 kcal/mol

Reactant: OC(O)NCCN=S
Product: OC(O)NC/C=N/S
Reaction energy: -16.9 ± 2.1 kcal/mol
Barrier: 55.6 ± 2.1 kcal/mol